Computed barriers and reaction energies (gas phase, no zero-point energy; reactants and products apart; closed-shell steps only)

reactant: N=C1CC[C:1](=[C:2]=O)C1=[NH:3]
product: N=C1CC[C:1]2([CH:2]=O)C1=[N:3]2
bonds: broken N3–H4; formed C1–N3, C2–H4
barrier: 73.3 ± 2.1 kcal/mol
reaction energy: +44.8 ± 0.6 kcal/mol

reactant: N=C1CC[C:1](=C=O)[C:2]1=[NH:3]
product: N=C(CC[CH:1]=C=O)[C:2]#[N:3]
bonds: broken C1–C2, N3–H4; formed C1–H4
barrier: 86.4 ± 0.6 kcal/mol
reaction energy: +7.1 ± 0.6 kcal/mol

reactant: N=[C:3]1C(=C=O)CC[C:2]1=[NH:1]
product: N=[CH:3]C(=C=O)CC[C:2]#[N:1]
bonds: broken N1–H4, C2–C3; formed C3–H4
barrier: 95.4 ± 0.7 kcal/mol
reaction energy: -0.2 ± 0.6 kcal/mol

reactant: N=[C:1]1CCC(=C=O)[C:2]1=[NH:3]
product: N=[CH:1]CCC(=C=O)[C:2]#[N:3]
bonds: broken C1–C2, N3–H4; formed C1–H4
barrier: 99.1 ± 0.6 kcal/mol
reaction energy: +5.8 ± 0.6 kcal/mol

reactant: N=C1C(=C=O)C[CH2:3][C:2]1=[NH:1]
product: N=C(C(=C=O)C[CH3:3])[C:2]#[N:1]
bonds: broken N1–H4, C2–C3; formed C3–H4
barrier: 101.2 ± 0.8 kcal/mol
reaction energy: +2.2 ± 0.6 kcal/mol

reactant: CC(C)O[CH2:3][S:2][CH3:1]
product: CC(C)O[CH3:3].[CH2:1]=[S:2]
bonds: broken C1–H4, S2–C3; formed C3–H4
barrier: 66.0 ± 0.5 kcal/mol
reaction energy: +29.3 ± 0.5 kcal/mol

reactant: C[S:1][CH2:2][O:3][CH:4](C)C
product: C[S:1][CH:4](C)C.[CH2:2]=[O:3]
bonds: broken S1–C2, O3–C4; formed S1–C4
barrier: 72.0 ± 0.5 kcal/mol
reaction energy: +13.8 ± 0.5 kcal/mol

reactant: CSC[O:1][CH:2](C)[CH3:3]
product: CSC[OH:1].C[CH:2]=[CH2:3]
bonds: broken O1–C2, C3–H4; formed O1–H4
barrier: 73.3 ± 0.5 kcal/mol
reaction energy: +18.7 ± 0.5 kcal/mol

reactant: CC(C)[O:4][CH2:3][S:2][CH3:1]
product: CC(C)[O:4][S:2][CH2:3][CH3:1]
bonds: broken C1–S2, C3–O4; formed C1–C3, S2–O4
barrier: 95.0 ± 0.5 kcal/mol
reaction energy: +5.8 ± 0.5 kcal/mol

reactant: C=C1C=C[C:2]1=[O:3].CC(=O)S[OH:1]
product: C=C1C=C[C:2]1([O:1]SC(C)=O)[OH:3]
bonds: broken O1–H4; formed O1–C2, H4–O3
barrier: 30.9 ± 0.8 kcal/mol
reaction energy: -5.0 ± 0.8 kcal/mol

reactant: C[C:1](SO)=[O:2].O=C1C(=[CH2:3])C=[CH:4]1
product: C[C@:1]1(SO)[O:2][C@H:4]2C=C(C2=O)[CH2:3]1
bonds: formed C1–C3, O2–C4
barrier: 45.7 ± 0.8 kcal/mol
reaction energy: +36.1 ± 0.8 kcal/mol

reactant: C=C1C=[CH:2][C:3]1=O.CC(=O)S[OH:1]
product: C=C(C=[CH2:2])[C:3](=O)[O:1]SC(C)=O
bonds: broken O1–H4, C2–C3; formed O1–C3, H4–C2
barrier: 48.5 ± 0.8 kcal/mol
reaction energy: -34.2 ± 0.8 kcal/mol

reactant: C[C:1](SO)=[O:2].O=C1C(=[CH2:3])C=[CH:4]1
product: C[C@@:1]1(SO)[O:2][C@H:4]2C=C(C2=O)[CH2:3]1
bonds: formed C1–C3, O2–C4
barrier: 49.5 ± 0.8 kcal/mol
reaction energy: +38.0 ± 0.8 kcal/mol

reactant: C1=CC(=[O:4])C1=[CH2:3].C[C:1](SO)=[O:2]
product: C[C:1]1(SO)[O:2][CH2:3]C2=CC=C2[O:4]1
bonds: formed C1–O4, O2–C3
barrier: 60.6 ± 0.8 kcal/mol
reaction energy: +46.3 ± 0.8 kcal/mol

reactant: C[C:1]1(S)C=C=[N:2][O:3][CH2:4]1
product: C/[C:1](S)=C\C#[N:2].[O:3]=[CH2:4]
bonds: broken C1–C4, N2–O3
barrier: 2.4 ± 0.6 kcal/mol
reaction energy: -61.4 ± 0.6 kcal/mol